Loss of propene: 12 computed examples (gas phase, electronic energies; products apart; closed-shell steps only)

reaction energy in kJ/mol
- C=CCC(Cl)(C=C)OC → C=C=C(Cl)OC.C=CC: +170 ± 3
- BC/C=C/SCCC → BCCC=S.C=CC: +96 ± 2
- C=CCC(C)(N)C(C)=O → C=C(N)C(C)=O.C=CC: +71 ± 3
- CCC/N=C/CCOCC → C=CC.CCOCCC=N: +88 ± 3
- C=C(C)N(C#N)C(C)C → C=CC.CC(C)=NC#N: +67 ± 3
- C=C(CC(C)C)OCO → C=C(C)OCO.C=CC: +103 ± 2
- C=C(C)N(C#N)C(C)C → C=C(C)N=C=N.C=CC: +112 ± 3
- C#CC(=N)N(CCC)NC → C#CC(=N)NNC.C=CC: +85 ± 3
- CCCOC(=O)CC(C)F → C=CC.CC(F)CC(=O)O: +66 ± 3
- C=C/C=C(\N)C(F)OC(C)C → C=C/C=C(\N)C(O)F.C=CC: +72 ± 3
- CSNC(C)C → C=CC.CSN: +88 ± 2
- COCC(C)[SiH2]C → C=CC.CO[SiH2]C: -37 ± 2